Calculated reactions, lowest barriers found (electronic energies, gas phase; reactants and products apart; closed-shell steps only)

From C[CH+]CCC
1. CC[C+](C)C; ΔE = -48 ± 1 kJ/mol, activation energy 93 ± 1 kJ/mol


From CC[C@H](C)C[C@](C)(N)CN
1. CCC(C)C/C(C)=C/N.N; ΔE = 38 ± 3 kJ/mol, activation energy 331 ± 3 kJ/mol


From CCCCN(C)COC
1. C.CCCCN(C)C=O; ΔE = -83 ± 3 kJ/mol, activation energy 409 ± 3 kJ/mol


From N#CC(=O)SN1NO1.O=CCC(O)O
1. N#C[C@](O)(O[C@H](O)CC=O)SN1NO1; ΔE = -24 ± 4 kJ/mol, activation energy 175 ± 4 kJ/mol
2. N=C(OC(O)CC=O)C(=O)SN1NO1; ΔE = -64 ± 4 kJ/mol, activation energy 218 ± 4 kJ/mol